Isomers, calculated energies in kJ/mol (gas phase, electronic energies; best shapes found; machine-learned potential, ±3 kJ/mol)

isomer,energy
C=C(/C=C/CC#N)C(C)=O,0
CC(=O)C1=CC(CC#N)C1,31
C=C=NC1(C(C)=O)C=CC1,174